Calculated relative energies of isomers, kJ/mol (gas phase, electronic energies; best shapes found)

isomer,energy
C[C@@H]1[C@@H](C)C(=S)O[C@H]1C,0
C=CC(=S)OC(C)CC,81 ± 3
C=C[C@]1(S)CC[C@@H](C)O1,85 ± 3
CCC(C)OC1=CCS1,141 ± 3
C=C=C(S)OC(C)CC,217 ± 3

isomer,energy
CCC1=CC(C)(C)CC1,0
C=CC(C)(C)/C=C/CC,88 ± 2
C=C[C@@]1(C)C[C@H](CC)C1,101 ± 2
CC[C@H]1C[C@@H]2[C@H]1C2(C)C,139 ± 2
CC/C=C1/C(C)C1(C)C,142 ± 2

isomer,energy
C#C/N=C(C)\C=C\C,0
CC1=CC(C)C=C=N1,29 ± 2
CC1=C[C]N=C(C)C1,60 ± 2
CC1=CC(C)=N[C]C1,74 ± 9
CC1=NC#CC(C)C1,121 ± 2
CC1=NC2=C[C@H](C)[C@@H]21,152 ± 2

isomer,energy
Cc1cc(Cl)c(C=O)[nH]c1=S,0
O=CC1=C(Cl)[C@H]2C[C@H]2C(=S)N1,93 ± 3
CC1=CC(Cl)C(=C=O)NC1=S,118 ± 3

isomer,energy
CC1=CC(C(C)C)=CC1,0
C=CC(C#CC)C(C)C,148 ± 2
C=C=C1[C@H](C)[C@@H]1C(C)C,210 ± 2
CC(C)[C@H]1[C@]23C[C@]12[C@H]3C,248 ± 2

isomer,energy
NOC(=O)CC(=S)Br,0
NOC(=O)/C=C(/S)Br,20 ± 2
NO/C(O)=C/C(=S)Br,29 ± 2
NO/C(O)=C\C(=S)Br,59 ± 2
NOC(O)=C=C(S)Br,182 ± 2
[NH-]OC(=O)CC(=[SH+])Br,235 ± 9

isomer,energy
C/C=C\C(=O)N(CC=O)OC,0
C/C=C\C(=O)N(/C=C/O)OC,39 ± 3
C=C/C=C(\O)N(CC=O)OC,77 ± 3

isomer,energy
C/N=C(\CF)CCC#N,0
C/N=C(\CF)CC=C=N,117 ± 3
C[N-]/C(=C/F)CCC#[NH+],312 ± 9

isomer,energy
CC1=NCC(C)=C(F)C1,0
C=C1CC(F)=C(C)CN1,35 ± 3
C[C@H]1C=C(F)[C@]2(C)CN12,104 ± 3

isomer,energy
C=NC1C(=O)C(=N)N1C,0
CN1C=NCNC1=C=O,7 ± 3
CN1C=NC=[NH+]/C1=C/[O-],19 ± 3
CN/C=N\CN=C=C=O,123 ± 3